Computed activation energies (gas phase, electronic energies; relative to separate molecules; closed-shell steps only; from a machine-learned potential)

reaction, barrier (kJ/mol)
COC(O)(C=O)CCN -> CO[C@]1(O)CCN[C@H]1O | 109 ± 3
COC(O)(C=O)CCN -> CO.NCCC(=O)C=O | 217 ± 3
COC(O)(C=O)CCN -> C=O.NCC/C(O)=C/O | 235 ± 3
COC(O)(C=O)CCN -> CO/C(C=O)=C\CN.O | 309 ± 3
COC(O)(C=O)CCN -> CCN.COC(=O)C=O | 369 ± 3
C/C(O)=C(\C)Cl.C=C(C)C(O)=S -> CC(=O)C(C)(Cl)C(C)(C)C(O)=S | 123 ± 4
C/C(O)=C(\C)Cl.C=C(C)C(O)=S -> C=C(C)[C@](O)(S)[C@@](C)(Cl)C(=C)O | 138 ± 4
C/C(O)=C(\C)Cl.C=C(C)C(O)=S -> C=C(O)C(C)(Cl)C(C)(C)C(O)=S | 139 ± 4
C/C(O)=C(\C)Cl.C=C(C)C(O)=S -> C=C(C)[C@H](O)S[C@@](C)(O)C(=C)Cl | 151 ± 4
C/C(O)=C(\C)Cl.C=C(C)C(O)=S -> C=C(C)[C@@](O)(S)[C@@](C)(O)C(=C)Cl | 155 ± 4
C/C(O)=C(\C)Cl.C=C(C)C(O)=S -> C=C(C)C(=O)S[C@](C)(Cl)[C@H](C)O | 172 ± 4
CO[C@H]1CO[C@H]([SiH3])C1 -> COC1CC[SiH2]OC1 | 238 ± 2
CO[C@H]1CO[C@H]([SiH3])C1 -> CO.[SiH3]C1CC=CO1 | 308 ± 2
CO[C@H]1CO[C@H]([SiH3])C1 -> COC(/C=C/[SiH3])CO | 344 ± 2
CO[C@H]1CO[C@H]([SiH3])C1 -> C=C(CC(O)[SiH3])OC | 381 ± 2
CC(=S)OCl.CON1CC1Cl -> CC([O-])=S.CO[N+]1=CC1Cl.Cl | 100 ± 9
CC(=S)OCl.CON1CC1Cl -> CC([O-])=S.CO[N+]1=C(Cl)C1.Cl | 113 ± 9
C#CC(C)(F)Br.OC1(CCl)C=C1 -> CC(F)(Br)/C=C/OC1(CCl)C=C1 | 181 ± 4
C=NN(C)C(N[SiH3])C(=C)C -> C=C(C)/C=N/[SiH3].C=NNC | 235 ± 3
C=NN(C)C(N[SiH3])C(=C)C -> [CH]NN(C)C(N[SiH3])C(=C)C | 350 ± 3
C=NN(C)C(N[SiH3])C(=C)C -> C=CC.C=NN(C)/C=N\[SiH3] | 373 ± 3
C=C(C#CNCCCO)OC -> C=C=C=CNCCCO.C=O | 225 ± 3
C=C(C#CNCCCO)OC -> C=C(OC)C1=CN1CCCO | 305 ± 3
C=C(C#CNCCCO)OC -> C=C(C#CN)OC.C=CCO | 327 ± 3
CC(=O)[C@H]([SiH3])O[C@@H](N)Cl -> CC(=O)C([SiH3])OC=N.Cl | 102 ± 3
CC(=O)[C@H]([SiH3])O[C@@H](N)Cl -> C[C@@]1(O)N[C@@H](Cl)O[C@H]1[SiH3] | 183 ± 3
CC(=O)[C@H]([SiH3])O[C@@H](N)Cl -> C/C(O)=C\[SiH3].NC(=O)Cl | 254 ± 3
CC(=O)[C@H]([SiH3])O[C@@H](N)Cl -> C=C(O)[C@H]([SiH3])O[C@@H](N)Cl | 297 ± 3